Isomers by computed energy, kcal/mol (gas phase, no zero-point energy; best shapes found; ±0.6 kcal/mol)

isomer,energy
C=NCC(C)(S)CC,0.0
C/C=C(/C)CNCS,4.8
CCC1(C)CN1CS,14.5
CCC1(C)C[NH+]1C[S-],33.8

isomer,energy
CCC(C=C(C)C)CCl,0.0
C/C(=C\CCl)CC(C)C,0.2
CC/C(=C/C(C)C)CCl,1.1
CC(C)[C@H]1[C@@H](C)[C@@H]1CCl,6.1

isomer,energy
O=C/C=C1/CC1CS,0.0
C1=C[C@H]2C[C@@H]2SCO1,8.4
C1=C2CC2SCOC1,8.9
SCO/C=C\C1=CC1,32.9
SCOCC=C1C=C1,43.0

isomer,energy
CN(C)C1(C)SC1(C)C,0.0
CC(=S)C(C)(C)N(C)C,6.2
C=C(N(C)C)C(C)(C)S,6.8
CN(C)[C@]1(C)C[C@@]1(C)S,12.0